Calculated reaction path (gas phase, no zero-point energy; from a machine-learned potential, ±0.4 kcal/mol)

CC1(Cl)C=C1N → CC1=CC1=[NH2+].[Cl-] (dissociation)

12
reactant, positions in Å
C -1.56 -0.26 -0.71
C -0.23 -0.62 -0.10
Cl -0.45 -2.13 0.93
C 1.09 -0.38 -0.71
C 0.79 0.31 0.35
N 1.06 1.25 1.29
H -2.31 -0.10 0.06
H -1.90 -1.06 -1.36
H -1.45 0.65 -1.30
H 1.78 -0.68 -1.48
H 0.51 1.19 2.13
H 2.03 1.46 1.45

12
transition state, 12.2 kcal/mol above the reactant
C -1.60 -0.25 -0.83
C -0.18 -0.17 -0.45
Cl -0.50 -1.80 1.50
C 1.11 -0.14 -0.90
C 0.82 0.41 0.31
N 1.13 1.01 1.44
H -2.23 -0.06 0.03
H -1.82 -1.25 -1.20
H -1.78 0.48 -1.62
H 1.85 -0.47 -1.61
H 0.47 0.83 2.18
H 2.10 1.05 1.70

12
product, 4.4 kcal/mol relative to the reactant
C -1.52 -0.40 -0.87
C -0.09 -0.09 -0.69
Cl -1.30 -0.01 2.57
C 1.14 0.13 -1.17
C 0.95 0.17 0.21
N 1.29 0.32 1.44
H -2.04 -0.22 0.08
H -1.61 -1.46 -1.13
H -1.93 0.19 -1.68
H 1.80 0.23 -2.02
H 0.45 0.23 2.12
H 2.24 0.54 1.68

Changing bonds at start, saddle and product (Å; atoms numbered as listed): C2–Cl3 1.84, 2.56, 3.48